[1,2] hydrogen shift: 12 computed examples (gas phase, no zero-point energy; closed-shell steps only; machine-learned potential)

(reaction energy, barrier; kcal/mol)
N#CC(C#N)=C1NN1 → N#CC(C#N)=C1[N-][NH2+]1: +7.8 ± 0.6, 40.3 ± 0.6
C/C(CO)=C(/C)CN=O → CC(/C=[NH+]\[O-])=C(/C)CO: -7.3 ± 0.6, 47.9 ± 0.6
C=C(C)CO/C=C\Cl → C=C(C)CO[C]CCl: +38.6 ± 0.6, 62.4 ± 0.6
ClCC=C=C1N=CCS1 → ClCC=C=C1[N-]CC=[S+]1: +52.2 ± 2.1, 63.4 ± 0.6
C#CC1C=COC1 → C#CC1C[C]OC1: +38.6 ± 0.3, 66.2 ± 0.3
C=C(C#N)CO/C=C\O → C=C(C#N)COC[C]O: +44.3 ± 0.6, 67.1 ± 0.6
C=CCO/C=C/C1CO1 → C=CCO/C=C/C1[CH-][OH+]1: +65.2 ± 0.4, 72.9 ± 0.4
BrC1CN=N1 → BrC1C=[NH+][N-]1: +28.0 ± 0.4, 74.1 ± 0.4
C1=NSCC12OCO2 → [C]1NSCC12OCO2: +36.6 ± 0.6, 76.5 ± 0.6
ClCC=C=C1N=CCS1 → ClCC=C=C1N[C]CS1: +32.2 ± 0.6, 77.9 ± 0.6
CNC1=NSCC1(C)C → [CH2-][NH2+]C1=NSCC1(C)C: +72.8 ± 0.7, 93.2 ± 0.6
C=C(CO)CO/C=C/C=O → C=C([CH-][OH+]/C=C/C=O)CO: +87.8 ± 0.4, 93.9 ± 0.4